Calculated reactions and barriers (gas phase, electronic energies; products apart; machine-learned potential)

C[N:3](C)CC(=O)C[CH:1]=[N+:2]=[N-] → C[N+:3]1(C)CC(=O)C[CH-:1]1.N#[N:2] (loss of nitrogen): broken C1–N2; formed C1–N3; ΔE 7.6 ± 0.7 kcal/mol, activation energy 31.3 ± 0.7 kcal/mol

C[N:3](C)[CH2:1]C(=O)CC=[N+]=[N-:2] → C[N:3](C)[N:2]=[N+]=CCC([O-])=[CH2:1] ([1,6] shift of a group): broken C1–N3; formed N2–N3; ΔE 49.6 ± 0.7 kcal/mol, activation energy 51.7 ± 0.7 kcal/mol

CN(C)CC(=O)[CH2:1]C=[N+]=[N-:2] → CN(C)CC(=O)/[CH:1]=C/N=[NH:2] ([1,4] hydrogen shift): broken C1–H3; formed N2–H3; ΔE 4.2 ± 0.7 kcal/mol, activation energy 53.2 ± 0.7 kcal/mol

CN(C)[CH2:2][C:1](=O)CC=[N+]=[N-:3] → CN(C)[CH2:2][N:3]1N=CC[C:1]1=O (rearrangement): broken C1–C2; formed C1–N3, C2–N3; ΔE -32.7 ± 0.7 kcal/mol, activation energy 58.6 ± 2.1 kcal/mol